Computed reactions and their energies (gas phase, electronic energies; relative to separate molecules; products apart, ions in contact; closed-shell steps only; from a machine-learned potential)

CN[C@@H]([C@H](C)N)[C@@](CO)([CH3:1])[NH2:2] → CN[C@@H]([C@H](C)N)[C@@](CO)([CH2-:1])[NH3+:2] ([1,3] hydrogen shift): broken C1-H3; formed N2-H3; ΔE = 70.5 ± 0.8 kcal/mol

C[C@](N)(CO)[C@@H:2]([NH:1]C)[C@H:3](C)N → CC(N)(CO)/[CH:2]=[N:1]/C.C[CH2:3]N (fragmentation): broken N1-H4, C2-C3; formed C3-H4; ΔE = 15.1 ± 0.8 kcal/mol


CN[P:1](C[NH2:2])[C:3](C)(OC)[OH:4] → CN[P-:1]C[NH3+:2].CO[C:3](C)=[O:4] (fragmentation): broken P1-C3, O4-H5; formed N2-H5; ΔE = 35.9 ± 0.7 kcal/mol

CNP(CN)[C:1](C)([OH:2])[O:3]C → CNP(CN)[C:1](C)=[O:2].C[OH:3] (loss of methanol): broken C1-O3, O2-H4; formed O3-H4; ΔE = 7.2 ± 0.7 kcal/mol

CNP(CN)[C:1](OC)([CH3:2])[OH:3] → CNP(CN)[C:1](OC)=[O:3].[CH4:2] (loss of methane): broken C1-C2, O3-H4; formed C2-H4; ΔE = -7.0 ± 0.7 kcal/mol


C1[C@H]2C[C@@]12[SiH3:3].CC1(F)[NH:1][S:2]1 → C[C@](F)([NH:1][SiH2:3][C@]12C[C@H]1C2)[SH:2] (two become one): broken N1-S2, Si3-H4; formed N1-Si3, S2-H4; ΔE = -58.2 ± 0.7 kcal/mol


C[CH:4]=[C:5](C)C.C[N:1](CCl)[CH2:2][Cl:3] → C[N+:1]1(CCl)[CH2:2][C:5](C)(C)[CH:4]1C.[Cl-:3] (exchange): broken C2-Cl3; formed N1-C4, C2-C5; ΔE = 6.0 ± 0.8 kcal/mol

C[CH:2]=[C:3](C)C.ClCN(CCl)[CH3:1] → C[CH:2]([CH2:1]N(CCl)CCl)[CH:3](C)C (addition): broken C1-H4; formed C1-C2, H4-C3; ΔE = -19.4 ± 0.8 kcal/mol


C[O:1][C:2]1(C)CSCC[CH2:3]1 → C[C:2]1=[CH:3]CCSC1.C[OH:1] (loss of methanol): broken O1-C2, C3-H4; formed O1-H4; ΔE = 17.1 ± 0.6 kcal/mol

C[O:1][C:2]1([CH3:3])CCCSC1 → C1CSC[C:2](=[CH2:3])C1.C[OH:1] (loss of methanol): broken O1-C2, C3-H4; formed O1-H4; ΔE = 18.3 ± 0.6 kcal/mol

COC1(C)C[CH2:1][CH2:2][S:3]C1 → COC(C)(C[CH:1]=[CH2:2])C[SH:3] (rearrangement): broken C1-H4, C2-S3; formed S3-H4; ΔE = 20.8 ± 0.6 kcal/mol

C[C:3]1([O:2][CH3:1])CCCSC1 → C[CH:3]1CCCSC1.[CH2:1]=[O:2] (loss of formaldehyde): broken C1-H4, O2-C3; formed C3-H4; ΔE = 11.2 ± 0.6 kcal/mol

CO[C:1]1(C)[CH2:2]CCS[CH2:3]1 → CO/[C:1](C)=[CH:2]\CCS[CH3:3] (rearrangement): broken C1-C3, C2-H4; formed C3-H4; ΔE = 20.5 ± 0.6 kcal/mol


CC/[C:1](O)=[O+]/CC(N)=[O:2] → CC[C:1]1(O)OCC(=[NH2+])[O:2]1 (ring closure (ring of 5)): formed C1-O2; ΔE = -2.1 ± 0.6 kcal/mol


C[C@:1]1(N)[C@H](N)[O:2]1.NC(F)ON=[CH2:3] → C[C@:1](N)([C@H](N)[OH:2])/[CH:3]=N\O[C@H](N)F (two become one): broken C1-O2, C3-H4; formed C1-C3, O2-H4; ΔE = -30.4 ± 0.8 kcal/mol

C[C@@]1([NH2:1])O[C@H]1N.NC(F)O[N:3]=[CH2:2] → C[C@@]1([NH:1][CH2:2][NH:3]O[C@H](N)F)O[C@H]1N (addition): broken N1-H4; formed N1-C2, H4-N3; ΔE = -9.7 ± 0.9 kcal/mol


OC1CCN([OH:2])C1=[CH2:1] → OC1CC[N+]([O-:2])=C1[CH3:1] ([1,4] hydrogen shift): broken O2-H3; formed C1-H3; ΔE = -9.0 ± 0.6 kcal/mol

ON1CCC([OH:3])[C:2]1=[CH2:1] → ON1CC[C@@H]2[C@@:2]1([CH3:1])[O:3]2 (rearrangement): broken O3-H4; formed C1-H4, C2-O3; ΔE = 6.1 ± 0.6 kcal/mol

OC1CC[N:2]([OH:3])C1=[CH2:1] → OC1CC[N:2]=C1[CH2:1][OH:3] ([1,3] shift of a group): broken N2-O3; formed C1-O3; ΔE = -37.4 ± 0.6 kcal/mol

ON1CC[CH:2]([OH:3])C1=[CH2:1] → ON1CC[CH:2]=C1[CH2:1][OH:3] ([1,3] shift of a group): broken C2-O3; formed C1-O3; ΔE = 0.3 ± 0.6 kcal/mol

C=C1C(O)C[CH2:1][N:2]1[OH:3] → C=C(C(O)C[CH3:1])[N:2]=[O:3] (rearrangement): broken C1-N2, O3-H4; formed C1-H4; ΔE = 15.1 ± 2.1 kcal/mol


Cc1n[cH:3][nH][cH:2]1.NNC[SiH3:1] → CC1=N[CH2:3]N[CH:2]1[SiH2:1]CNN (addition): broken Si1-H4; formed Si1-C2, H4-C3; ΔE = -0.4 ± 0.7 kcal/mol

Cc1n[cH:3][nH][cH:2]1.NNC[SiH3:1] → CC1=N[CH:3]([SiH2:1]CNN)N[CH2:2]1 (addition): broken Si1-H4; formed Si1-C3, H4-C2; ΔE = 1.8 ± 0.7 kcal/mol

C[c:2]1nc[nH][cH:3]1.N[NH:1]C[SiH3] → C[C@H:2]1N=CN[C@@H:3]1[N:1](N)C[SiH3] (addition): broken N1-H4; formed N1-C3, H4-C2; ΔE = -1.3 ± 0.7 kcal/mol


CC[C:1]([C@@H]1[C@H](C[OH:3])C[C@H]1C)=[O:2] → CC[C@:1]1([OH:2])[C@@H]2[C@@H](C[C@H]2C)C[O:3]1 (rearrangement): broken O3-H4; formed C1-O3, O2-H4; ΔE = -1.2 ± 0.5 kcal/mol

CCC(=[O:1])[C@@H:2]1[C@H](CO)C[C@H:3]1C → CCC1=[CH:2][C@H](CO)C[C@@H:3](C)[O:1]1 ([1,3] shift of a group): broken C2-C3; formed O1-C3; ΔE = -5.8 ± 0.4 kcal/mol

CCC(=O)[C@H]1[C@H](C)[CH2:1][C@H:2]1[CH2:3]O → CCC(=O)C(C(C)[CH3:1])/[CH:2]=[CH:3]/O (rearrangement): broken C1-C2, C3-H4; formed C1-H4; ΔE = -4.0 ± 0.4 kcal/mol

CCC(=O)[C@H]1[C@H](C)C[C@H:1]1[CH2:2][OH:3] → CCC(=O)[C@H]1[C@H](C)C[CH2:1]1.[CH2:2]=[O:3] (loss of formaldehyde): broken C1-C2, O3-H4; formed C1-H4; ΔE = 22.4 ± 0.4 kcal/mol


C[C@@H]1C[CH:1]=[C:2](C[SH:3])[C@@]1(C)CCl → C[C@@H]1C[CH2:1][C@@:2]2(C[S:3]2)[C@@]1(C)CCl (rearrangement): broken S3-H4; formed C1-H4, C2-S3; ΔE = -1.5 ± 0.8 kcal/mol

C[C@H]1[C@](C)(CCl)C([CH2:2][SH:3])=C[CH2:1]1 → C[C@H]1[C@](C)(CCl)C(=[CH2:2])C=[CH:1]1.[SH2:3] (loss of hydrogen sulfide): broken C1-H4, C2-S3; formed S3-H4; ΔE = 16.2 ± 0.8 kcal/mol

C[C@@H]1[CH2:1]C=C(CS)[C@@:2]1(C)[CH2:3]Cl → CC1[CH:1]=CC(CS)=[C:2]1C.Cl[CH3:3] (loss of chloromethane): broken C1-H4, C2-C3; formed C3-H4; ΔE = 18.9 ± 0.8 kcal/mol

C[C@@H]1C[CH:1]=[C:2](CS)[C@@]1(C)[CH2:3]Cl → C[C@@H]1C[CH2:1][C@:2]2(CS)[C@@]1(C)[C@H:3]2Cl (rearrangement): broken C3-H4; formed C1-H4, C2-C3; ΔE = 6.8 ± 0.8 kcal/mol

C[C@@H]1CC=[C:1]([CH2:2][SH:3])[C@@]1(C)CCl → C[C@@H]1CC=[CH:1][C@@]1(C)CCl.[CH2:2]=[S:3] (fragmentation): broken C1-C2, S3-H4; formed C1-H4; ΔE = 28.6 ± 0.8 kcal/mol


C/[CH:2]=[C:3](/Cl)CN.CCC([SiH3])[SH:1] → CC[C@@H]([SiH3])[S:1][C@@H:2](C)[C@@H:3](Cl)CN (addition): broken S1-H4; formed S1-C2, H4-C3; ΔE = -21.2 ± 0.8 kcal/mol

C/[CH:2]=[C:3](/Cl)CN.CCC(S)[SiH3:1] → CC[C@H](S)[SiH2:1][C@@H:2](C)[C@@H:3](Cl)CN (addition): broken Si1-H4; formed Si1-C2, H4-C3; ΔE = -29.0 ± 0.8 kcal/mol